Calculated barriers (gas phase, electronic energies; closed-shell steps only; ±0.6 kcal/mol)

**C#CNC(=O)NCC(C)=O**

| product | barrier (kcal/mol) |
|---|---|
| C#C/N=C(/O)NCC(C)=O | 42.9 |
| C#CNC1=NCC(C)(O)O1 | 43.4 |
| CC1(O)C=C=NC(=O)NC1 | 46.1 |
| C#C/N=C(\[O-])[NH2+]CC(C)=O | 47.6 |
| C=C=N.CC(=O)CN=C=O | 54.0 |
| C#CN.CC(=O)CN=C=O | 58.0 |
| C=C=NC(=O)NCC(C)=O | 75.4 |


**CC(=O)NNC(N)=O**

| product | barrier (kcal/mol) |
|---|---|
| C/C(O)=[NH+]/N=C(/N)[O-] | 19.0 |
| C/C([O-])=N/[NH+]=C(/N)O | 22.9 |
| C/C([O-])=N/NC(=[NH2+])O | 22.9 |
| CC(=O)NNC(=N)O | 49.7 |
| CC1(O)NNC(=O)N1 | 51.5 |
| C=C1NNC(N)(O)O1 | 57.4 |
| C=C(O)NNC(N)=O | 69.4 |


**CC(=O)CNC(N)=O**

| product | barrier (kcal/mol) |
|---|---|
| CC1(O)CN=C(N)O1 | 43.0 |
| CC(=O)CNC(=N)O | 50.0 |
| CC(=O)C[NH2+]C(=N)[O-] | 50.9 |
| C=C1CNC(N)(O)O1 | 51.8 |
| CC(=O)C/N=C(/[NH3+])[O-] | 52.3 |
| CC(=O)CN=C=O.N | 52.5 |
| CC1(O)CNC(=N)O1 | 56.0 |
| C/C(O)=C\NC(N)=O | 68.3 |
| C=C(O)CNC(N)=O | 72.0 |
| C.NC(=O)NC=C=O | 93.4 |


**O=C(O)CNC(=O)NOc1ccccc1**

| product | barrier (kcal/mol) |
|---|---|
| O=C(O)C[NH2+]/C([O-])=N/Oc1ccccc1 | 49.5 |
| O=C(O)C/N=C(/O)NOc1ccccc1 | 53.5 |